Easiest reactions found, calculated (gas phase, electronic energies; from a machine-learned potential, ±0.6 kcal/mol)

NC(=C/S)/C(O)=C/O
  N/C(C=S)=C(\O)CO   barrier 23.3 kcal/mol; ΔE = -3.5 kcal/mol
  N=C1[CH-][SH+]C(O)C1O   barrier 77.9 kcal/mol; ΔE = 31.8 kcal/mol